Calculated start, saddle point and product (gas phase, electronic energies; machine-learned potential, ±0.03 eV)

CC1(C)CCBC(=O)C1 → CC1(C)CC[BH-](C#[O+])C1 ([1,2] shift of a group)

Reactant (Å):
C -1.1 1.6 -0.1
C 0.1 0.6 -0.3
C 1.3 1.5 -0.8
C 0.5 -0.0 1.1
C -0.4 -1.2 1.5
B -0.3 -2.3 0.4
C 0.3 -1.8 -1.0
O 1.2 -2.3 -1.6
C -0.3 -0.4 -1.3
H -0.9 2.4 0.6
H -2.0 1.0 0.4
H -1.4 2.0 -1.0
H 1.0 2.0 -1.6
H 1.6 2.1 0.0
H 2.1 0.8 -1.0
H 0.4 0.8 1.9
H 1.5 -0.3 1.0
H -1.4 -1.0 1.5
H -0.1 -1.6 2.5
H -0.7 -3.5 0.5
H 0.0 -0.1 -2.3
H -1.4 -0.5 -1.4

Transition state (Å), 0.34 eV above it:
C -1.1 1.6 -0.1
C 0.1 0.6 -0.2
C 1.2 1.4 -0.8
C 0.5 0.0 1.1
C -0.4 -1.2 1.4
B -0.4 -2.1 0.1
C 0.7 -1.9 -0.8
O 1.7 -2.0 -1.4
C -0.4 -0.6 -1.1
H -0.8 2.4 0.5
H -2.0 1.1 0.5
H -1.5 1.9 -1.0
H 0.9 1.9 -1.8
H 1.6 2.1 -0.2
H 2.1 0.7 -1.1
H 0.4 0.8 1.9
H 1.5 -0.3 1.1
H -1.4 -1.0 1.7
H 0.0 -1.8 2.3
H -1.2 -2.9 -0.2
H -0.1 -0.4 -2.2
H -1.5 -0.7 -1.1

Product (Å), at -0.62 eV:
C -1.5 1.1 0.1
C -0.0 0.7 -0.3
C 0.6 1.9 -0.9
C 0.8 0.3 1.0
C 0.2 -1.1 1.3
B -0.3 -1.7 -0.1
C 0.6 -2.9 -0.5
O 1.2 -3.8 -0.7
C -0.1 -0.5 -1.2
H -1.4 2.0 0.9
H -2.0 0.3 0.6
H -2.0 1.5 -0.7
H 0.1 2.2 -1.8
H 0.7 2.8 -0.3
H 1.7 1.7 -1.2
H 0.7 1.0 1.8
H 1.8 0.2 0.7
H -0.7 -1.0 2.0
H 0.9 -1.7 1.9
H -1.4 -2.2 -0.1
H 0.9 -0.6 -1.7
H -0.9 -0.4 -1.9

Changing bonds at start, saddle and product (Å; atoms numbered as listed): C7-C9 1.51, 1.78, 2.60; B6-C9 2.57, 2.04, 1.64